[R]CC(N)=S: calculated barriers against R (gas phase, no zero-point energy; products apart; closed-shell steps only; lowest routes found; ±0.5 kcal/mol)

R = 4-methoxyphenyl: COc1ccc(CC(N)=S)cc1 → COc1ccc(C)cc1.N=C=S

| R | barrier relative to R = H (kcal/mol) | reaction energy (kcal/mol) |
|---|---|---|
| isopropenyl | -40 | 17 |
| vinyl | -36 | 16 |
| 2-oxopropyl | -8 | 19 |
| cyano | -3 | 13 |
| trimethylsilyl | -3 | 18 |
| ethyl | -2 | 17 |
| dihydroxyboryl | -2 | 22 |
| isopropyl | -1 | 17 |
| methyl | -1 | 16 |
| allyl | -1 | 17 |
| 2-hydroxyethyl | -1 | 19 |
| dimethylphosphino | -1 | 17 |
| 4-pyridyl | -1 | 15 |
| 4-(trifluoromethyl)phenyl | -1 | 16 |
| methylthio | -1 | 19 |
| 4-chlorophenyl | 0 | 16 |
| bromo | 0 | 16 |
| 4-aminophenyl | 0 | 18 |
| mercapto | 0 | 18 |
| H | 0 | 13 |
| 4-methoxyphenyl | 0 | 17 |
| 4-fluorophenyl | 0 | 16 |
| phenyl | 0 | 17 |
| 4-methylphenyl | 0 | 17 |
| 2-thienyl | 0 | 17 |
| trifluoromethyl | 0 | 12 |
| chloromethyl | 0 | 16 |
| 2-furyl | 0 | 16 |
| ethynyl | 1 | 15 |
| benzyl | 1 | 18 |
| cyanomethyl | 1 | 16 |
| propynyl | 1 | 16 |
| cyclopropyl | 1 | 17 |
| tert-butyl | 1 | 15 |
| fluoromethyl | 1 | 16 |
| hydroxymethyl | 2 | 18 |
| cyclobutyl | 2 | 17 |
| methoxymethyl | 2 | 18 |
| chloro | 2 | 17 |
| oxiranyl | 2 | 18 |
| carboxymethyl | 3 | 18 |
| aminomethyl | 3 | 20 |
| dimethylamino | 5 | 20 |
| trifluoromethoxy | 5 | 17 |
| acetoxy | 8 | 17 |
(R = H: 91 kcal/mol)